Loss of hydrogen chloride: 6 computed examples (gas phase, no zero-point energy; products apart; closed-shell steps only; from a machine-learned potential, ±3 kJ/mol)

(barrier, reaction energy; kJ/mol)
CS/C(C)=C(\C)C(C)Cl | C=C(SC)/C(C)=C\C.Cl | 168 | +70
C[C@@H]1CON[C@]1(C)Cl | CC1=NOCC1C.Cl | 88 | +13
C[C@@]1(Cl)C[C@@H](NN)N=N1 | C=C1CC(NN)N=N1.Cl | 230 | +74
CCCC(Cl)=C=CO | CCCC#CC=O.Cl | 120 | +37
C[C@@H]1[C@@H](N)CN=N[C@@H]1Cl | CC1C=NNCC1=N.Cl | 317 | +9
C[Si@@H]1C(O)=NCC[C@@]1(C)Cl | CC1=CCN=C(O)[SiH]1C.Cl | 230 | +65